Calculated reactions, lowest barriers found (gas phase, no zero-point energy; ±0.02 eV)

CCc1ccc(O)[nH]1

| product | barrier (eV) | reaction energy (eV) | kind |
|---|---|---|---|
| CCC1C=CC(O)=N1 | 2.01 | 0.07 | [1,5] hydrogen shift |
| CCC1=NC(O)C=C1 | 2.24 | 0.56 | [1,5] hydrogen shift |
| CC/C(N)=C/C=C=O | 2.75 | 0.93 |  |
| CCC1=CC=C([O-])[NH2+]1 | 2.75 | 1.19 | [1,3] hydrogen shift |
| CCc1cc[c-]([OH2+])n1 | 3.01 | 2.76 | [1,3] hydrogen shift |
| OC1C=CC2(CC2)N1 | 3.69 | 1.33 |  |
| CCC1C=CC(=O)N1 | 4.10 | -0.39 | [1,5] hydrogen shift |